Calculated reactions (gas phase, electronic energies; relative to separate molecules; ±0.5 kcal/mol)

C=CC/C=C/O.F
  C=CCCC(O)F   Ea = 38 kcal/mol  (addition)
  CC(F)C/C=C/O   Ea = 43 kcal/mol  (addition)
  O/C=C/CCCF   Ea = 49 kcal/mol  (addition)
  C=CCC(F)CO   Ea = 52 kcal/mol  (addition)